Calculated reactions, lowest barriers found (gas phase, no zero-point energy; relative to the pair in contact; products in contact; ±0.03 eV)

Reactions of CSC(=O)CCO.O=[N+]=O

| product | barrier (eV) | reaction energy (eV) | kind |
|---|---|---|---|
| CSC(=O)CC[OH+][O-].N#[O+] | 1.54 | +1.28 | substitution at oxygen |
| CSC(=O)CCO[N+](=O)O | 1.70 | -0.31 | addition |

---

Reactions of CSC(=O)CC#N.O=[N+]=O

| product | barrier (eV) | reaction energy (eV) | kind |
|---|---|---|---|
| CSC(=O)Cc1non[o+]1 | 1.67 | +0.54 | [3+2] cycloaddition |